Substituent effects on [R]COC(=O)OC with dimethylamine, computed (gas phase, electronic energies; reactants and products apart; lowest routes found; ±0.8 kcal/mol)

R = 2-oxopropyl: CNC.COC(=O)OCCC(C)=O → CC(=O)CCOC(=O)N(C)C.CO

| R | barrier (kcal/mol) | reaction energy (kcal/mol) |
|---|---|---|
| 2-oxopropyl | 31.4 | -3.8 |
| H | 34.7 | -4.2 |
| isopropyl | 35.0 | -4.3 |
| ethyl | 35.9 | -4.2 |
| ethynyl | 36.9 | -5.0 |
| cyclopropyl | 38.1 | -4.2 |
| 2-hydroxyethyl | 41.4 | -4.2 |